Isomers, calculated energies in kcal/mol (electronic energies, gas phase; best shapes found; ±0.5 kcal/mol)

CC(C=O)/C=C/CC#N  0.0
N#CCC/C=C\CC=O  0.3
N#CC/C=C/[C@@H]1C[C@@H]1O  17.1

---

C/C=C\CC=S  0.0
C=CC(C)C=S  0.2
C=CCCC=S  1.2
C=C[C@@H]1C[C@@H]1S  7.5

---

C=C=CB1SCC1C  0.0
C=C(C)B1C=C1CS  21.6
CC1CSCC2=CB21  24.2
CC1C[S+]=CC2=C[BH-]21  27.2
C[C@@H]1B=C[C@@]2(CS2)C1  40.8
C=C1CB1C(C)C=S  43.9

---

O[C@H]1C[C@@H]2C[C@@H]2[C@@H]1CF  0.0
F[C@H]1C[C@H]2C[C@H]2CCO1  2.2
OC/C=C\C/C=C/CF  16.2
OCC[C@@H]1C[C@@H]1/C=C\F  19.9

---

C=C(C=O)C/C=C\OC  0.0
CO/C=C\C/C=C\C=O  2.9
CO/C=C\C(C)C=C=O  3.4
CO/C=C\[C@@H]1C[C@@H]1C=O  6.9
COC/C=C\CC=C=O  9.6
COC=C=CCCC=O  15.7
COC=C=CC/C=C\O  23.6
CO/C=C\C1C/C1=C\O  27.4

---

CC(/C=C/C=N)C(F)F  0.0
N=C/C=C/CCC(F)F  1.7
N/C=C\[C@@H]1C[C@@H]1C(F)F  8.8
N=CC[C@@H]1C[C@@H]1C(F)F  10.8
NC/C=C/CC=C(F)F  16.1

---

C=C/C=C/CBr  0.0
C/C=C\C=C\Br  1.0
C=C/C=C\CBr  1.3
C=C(Br)/C=C\C  2.8
C=C[C@@H]1C[C@H]1Br  11.8

---

NCC1OCCS1  0.0
N/C=C/SCCO  8.3
C=CSC(O)CN  9.4
N/C=C\OCCS  16.5
C=COC(S)CN  17.6
N/C=C/OCCS  18.8
NCCOCC=S  22.2
C=COCCSN  22.9
[NH3+]C[C-]1OCCS1  68.1

---

CCN[C@@H]1CCC[C@H]1C  0.0
CCCC(C)/C=N/CC  8.1
CCCCC/C=N/CC  8.7

---

C=C(OCC)C(N)=S  0.0
C=C(OCC)C(=N)S  9.9
C=C([O-])C(=[NH2+])SCC  16.3